Calculated reactions (gas phase, no zero-point energy; ±0.04 eV)

O=C(C[C@@H]1CO1)C[C@H:1]([OH:2])[N+:3](=O)[O-:4]>>O=C(CC1CO1)C[CH:1]=[O:2].O=[N:3][OH:4]
broken C1-N3, O2-H5; formed O4-H5
barrier 1.19 eV

O=C(C[C@@H]1CO1)[CH2:2][C@H:1](O)[N+:3](=O)[O-:4]>>O=C(CC1CO1)/[CH:2]=[CH:1]/O.O=[N:3][OH:4]
broken C1-N3, C2-H5; formed O4-H5
barrier 1.85 eV

O=C(C[C@@H]1CO1)C[C@H:1](O)[N+:2]([O-])=[O:3]>>O=C(C[C@@H]1CO1)C[C@H:1](O)[O:3][N:2]=O
broken C1-N2; formed C1-O3
barrier 2.24 eV

O=C(C[C@@H]1CO1)C[C@H:1](O)[N+](=O)[O-:2]>>O=C(CC1CO1)C/[C:1](O)=[N+](/[O-])[OH:2]
broken C1-H3; formed O2-H3
barrier 3.13 eV